Lowest calculated barriers found (gas phase, no zero-point energy; products apart; closed-shell steps only; machine-learned potential, ±0.6 kcal/mol)

**C=CO[C@@H]1O[C@@H](N)C1=O**

| product | barrier (kcal/mol) | reaction energy (kcal/mol) |
|---|---|---|
| C=COC(O)C(=O)C=N | 35.8 | -9.6 |
| NC1OC=C1OCC=O | 43.9 | 17.1 |
| C=COC1[C]O1.NC=O | 65.4 | 54.0 |
| C=C=O.NC1OC=C1O | 66.1 | 26.3 |

**C=C(CC)C(C)N[SiH](C)C**

| product | barrier (kcal/mol) | reaction energy (kcal/mol) |
|---|---|---|
| CC[C@@]1(C)[C@@H](C)N[Si]1(C)C | 60.0 | -7.2 |
| CC[C@@]1(C)[C@H](C)N1[SiH](C)C | 71.5 | 7.4 |
| C.C=C(CC)C(C)/N=[SiH]/C | 81.6 | 49.0 |